Calculated reactions and barriers (electronic energies, gas phase; reactants and products apart; closed-shell steps only; from a machine-learned potential)

reactant: CCC(C=O)(CCCl)/[N:1]=C/[OH:2]
product: CCC(C=O)(CCCl)[NH:1]C=[O:2]
bonds: broken O2-H3; formed N1-H3
barrier: 147 ± 3 kJ/mol
reaction energy: -45 ± 3 kJ/mol

reactant: O=C[C:3](CCCl)(/N=[CH:4]/O)[CH2:2][CH3:1]
product: O=C/[C:3](CCCl)=N\[CH2:4]O.[CH2:1]=[CH2:2]
bonds: broken C1-H5, C2-C3; formed C4-H5
barrier: 276 ± 3 kJ/mol
reaction energy: 166 ± 3 kJ/mol

reactant: C[CH2:1][C:2](C=O)(CCCl)/[N:3]=C/O
product: C/[CH:1]=[C:2](/C=O)CCCl.OC=[NH:3]
bonds: broken C1-H4, C2-N3; formed N3-H4
barrier: 319 ± 3 kJ/mol
reaction energy: 45 ± 3 kJ/mol

reactant: CC[C:1](/N=C/O)([CH:2]=O)[CH2:3]CCl
product: CC[C:1](/N=C/O)=[CH:3]\CCl.[H:4][H:5].[O+]#[C-:2]
bonds: broken C1-C2, C2-H4, C3-H5; formed H4-H5
barrier: 330 ± 3 kJ/mol
reaction energy: 134 ± 3 kJ/mol

reactant: CC(=O)OC1=[NH+]C(=O)C([CH:1]2[CH2:2][CH2:3]2)=C1
product: CC(=O)OC1=[NH+]C(=O)C(/[CH:1]=[CH:2]\[CH3:3])=C1
bonds: broken C1-C3, C2-H4; formed C3-H4
barrier: 228 ± 9 kJ/mol
reaction energy: -33 ± 4 kJ/mol

reactant: CS/[C:2](Br)=N\[CH3:1].NC1([C:4]#[N:3])NN1
product: CS[C:2](Br)(N=[CH2:1])[C:4](C1(N)NN1)=[NH:3]
bonds: broken C1-H5; formed C2-C4, H5-N3
barrier: 167 ± 4 kJ/mol
reaction energy: -18 ± 4 kJ/mol

reactant: C[C@@H]1C(C)(C)N[CH2:3][C@]1(C)[S:2][CH3:1]
product: C[C@@H]1C(C)(C)N[C@H:3]2[C@]1(C)[S:2]2.[CH4:1]
bonds: broken C1-S2, C3-H4; formed C1-H4, S2-C3
barrier: 335 ± 3 kJ/mol
reaction energy: 36 ± 3 kJ/mol

reactant: C[CH2:1]/[CH:2]=N\C=[CH:3]\CO
product: C[C@@H:1]1[CH2:2]N=C[C@@H:3]1CO
bonds: broken C1-H4; formed C1-C3, C2-H4
barrier: 288 ± 2 kJ/mol
reaction energy: -73 ± 2 kJ/mol

reactant: CC(C)(C[BH:2][CH2:1]C)[SiH3:3]
product: CC(C)(C[BH2:2])[SiH2:3][CH2:1]C
bonds: broken C1-B2, Si3-H4; formed C1-Si3, B2-H4
barrier: 126 ± 2 kJ/mol
reaction energy: 11 ± 2 kJ/mol

reactant: CC[BH:1]CC(C)([SiH3])[CH3:2]
product: CC[B:1]1CC(C)([SiH3])[CH2:2]1.[H:3][H:4]
bonds: broken B1-H3, C2-H4; formed B1-C2, H3-H4
barrier: 195 ± 3 kJ/mol
reaction energy: 123 ± 2 kJ/mol

reactant: CC[BH:1][CH2:2]C(C)(C)[SiH3:3]
product: CC[BH:1][SiH2:3]C(C)(C)[CH3:2]
bonds: broken B1-C2, Si3-H4; formed B1-Si3, C2-H4
barrier: 220 ± 2 kJ/mol
reaction energy: 22 ± 2 kJ/mol

reactant: CC[BH:1][CH2:2][C:3](C)(C)[SiH3]
product: CC[B:1]([CH3:2])[C:3](C)(C)[SiH3]
bonds: broken B1-H4, C2-C3; formed B1-C3, C2-H4
barrier: 231 ± 2 kJ/mol
reaction energy: -59 ± 2 kJ/mol

reactant: CC(C)([SiH3])[CH2:4][BH:3][CH2:2][CH3:1]
product: CC(C)([SiH3])[CH2:4][CH2:2][BH:3][CH3:1]
bonds: broken C1-C2, B3-C4; formed C1-B3, C2-C4
barrier: 255 ± 2 kJ/mol
reaction energy: -9 ± 2 kJ/mol